Calculated reactions, lowest barriers found (gas phase, no zero-point energy; reactants and products apart; closed-shell steps only; from a machine-learned potential)

# C=NC(C)(C)NC(C)CO
  CC(=N)CO.CN=C(C)C   reaction energy 0.24 ± 0.03 eV   barrier 1.74 ± 0.03 eV
  CC1COCNC(C)(C)N1   reaction energy -0.53 ± 0.03 eV   barrier 2.00 ± 0.03 eV
  CC1(CO)CNC(C)(C)N1   reaction energy -0.86 ± 0.03 eV   barrier 3.68 ± 0.03 eV

# CC(C)N=C=N.CC/C=C/CF
  CCCC(CF)C(=N)N=C(C)C   reaction energy -1.16 ± 0.04 eV   barrier 1.54 ± 0.04 eV  (addition)
  CCC(CCF)C(=N)N=C(C)C   reaction energy -1.16 ± 0.04 eV   barrier 1.64 ± 0.04 eV  (addition)

# C=C[C@](C)(OC)[C@H](N)O
  C/C=C(\C)OC.NC=O   reaction energy -0.17 ± 0.03 eV   barrier 1.73 ± 0.03 eV
  C=CC(C)(C=O)OC.N   reaction energy 0.53 ± 0.03 eV   barrier 1.77 ± 0.03 eV  (loss of ammonia)
  C/C=C(\C)C(N)O.C=O   reaction energy 0.43 ± 0.03 eV   barrier 1.92 ± 0.03 eV  (loss of formaldehyde)
  C/C=C(\C)OC.N=CO   reaction energy 0.30 ± 0.03 eV   barrier 2.20 ± 0.03 eV
  C=CC(C)(C=N)OC.O   reaction energy 0.64 ± 0.03 eV   barrier 2.60 ± 0.03 eV  (loss of water)
  C=CC(C)OC.NC=O   reaction energy 0.05 ± 0.03 eV   barrier 3.08 ± 0.03 eV
  CO[C@]1(C)[C@@H](O)N[C@H]1C   reaction energy 0.07 ± 0.03 eV   barrier 4.08 ± 0.03 eV

# CSC1(C(C)(C)N)CC1
  C=C(C)N.CSC1CC1   reaction energy 0.91 ± 0.03 eV   barrier 4.04 ± 0.03 eV
  CC(C)=N.CSC1CC1   reaction energy 0.74 ± 0.03 eV   barrier 4.11 ± 0.03 eV

# CC#CC(=N)C=O
  CC#C[C]N.[C-]#[O+]   reaction energy 1.38 ± 0.02 eV   barrier 2.45 ± 0.02 eV  (loss of carbon monoxide)
  C=C=C=C(N)C=O   reaction energy 0.22 ± 0.02 eV   barrier 3.41 ± 0.03 eV  ([1,5] hydrogen shift)
  C/C=C1N=C/1C=O   reaction energy 1.09 ± 0.02 eV   barrier 3.80 ± 0.02 eV
  CC#C/C=N/C=O   reaction energy -0.02 ± 0.02 eV   barrier 4.21 ± 0.09 eV

# C/C=C(\C)CCSC(C)=O
  C=C1O[C@H](C)[C@@H](C)CCS1   reaction energy 0.48 ± 0.03 eV   barrier 2.56 ± 0.03 eV

# O=C=NC1CCB(O)C1
  N#CO.OB1C=CCC1   reaction energy 1.67 ± 0.03 eV   barrier 2.21 ± 0.03 eV
  N=C=O.OB1C=CCC1   reaction energy 0.60 ± 0.03 eV   barrier 2.67 ± 0.03 eV  (loss of isocyanic acid)
  N=C=O.OB1CC=CC1   reaction energy 1.30 ± 0.03 eV   barrier 2.88 ± 0.03 eV  (loss of isocyanic acid)
  O=C1NC2CCB(C2)O1   reaction energy 0.58 ± 0.03 eV   barrier 3.21 ± 0.03 eV
  C=CB(O)C/C=N\C=O   reaction energy 1.35 ± 0.03 eV   barrier 3.25 ± 0.03 eV
  CCC(C=BO)N=C=O   reaction energy 1.96 ± 0.03 eV   barrier 3.32 ± 0.03 eV
  OB1CC[C@H]2N=C(O)[C@@H]12   reaction energy 0.98 ± 0.03 eV   barrier 4.03 ± 0.03 eV

# C=C1NCC1CCl
  C=CC(=C)N=C.Cl   reaction energy 0.51 ± 0.02 eV   barrier 2.32 ± 0.09 eV  (loss of hydrogen chloride)
  C=C1CNC1=C.Cl   reaction energy 0.85 ± 0.02 eV   barrier 2.76 ± 0.02 eV  (loss of hydrogen chloride)
  C=C1CC(Cl)CN1   reaction energy -0.90 ± 0.02 eV   barrier 2.79 ± 0.02 eV
  C=C1NCCC1Cl   reaction energy -0.90 ± 0.02 eV   barrier 2.94 ± 0.02 eV
  N=C1CC(CCl)C1   reaction energy -0.37 ± 0.02 eV   barrier 2.97 ± 0.09 eV
  C=CCNC(=C)Cl   reaction energy 0.00 ± 0.02 eV   barrier 3.04 ± 0.03 eV
  CC1=[NH+][CH-]C1CCl   reaction energy 1.67 ± 0.02 eV   barrier 3.50 ± 0.02 eV  ([1,4] hydrogen shift)
  ClC[C@]12CN[C@H]1C2   reaction energy 0.63 ± 0.02 eV   barrier 3.53 ± 0.02 eV